Isomers, calculated energies in eV (electronic energies, gas phase; best shapes found; from a machine-learned potential, ±0.02 eV)

| isomer | energy |
|---|---|
| CC(C)/C=C/SC=N | 0.00 |
| CC(C)/C=C1\NCS1 | 0.35 |
| CC(C)C#CSCN | 0.73 |
| CC(C)/[C-]=C1/[NH2+]CS1 | 3.10 |

| isomer | energy |
|---|---|
| CP(C)/C=C\N | 0.00 |
| CP(C)/C=C/N | 0.02 |
| CP(C)CC=N | 0.04 |
| CP1CC(N)C1 | 0.24 |